Easiest reactions found, calculated (electronic energies, gas phase; products apart)

CN(C#CBr)C[C@H]1S[C@H]1O
- CN(C#CBr)CC(S)C=O: activation energy 1.53 ± 0.03 eV, energy change -0.23 ± 0.03 eV
- CN(C#CBr)C/C(S)=C\O: activation energy 1.96 ± 0.03 eV, energy change -0.06 ± 0.03 eV
- CN(C#CBr)/C=C/C(O)S: activation energy 2.50 ± 0.03 eV, energy change -0.03 ± 0.03 eV

---

CC(N)/C(F)=C/CCO
- C=C[C@H](F)[C@H](C)N.C=O: activation energy 2.19 ± 0.03 eV, energy change +0.93 ± 0.03 eV  (loss of formaldehyde)
- C=C[C@H](F)[C@@H](C)N.C=O: activation energy 2.22 ± 0.03 eV, energy change +0.93 ± 0.03 eV  (loss of formaldehyde)
- CC(N)=C=CCCO.F: activation energy 2.98 ± 0.03 eV, energy change +1.03 ± 0.03 eV  (loss of hydrogen fluoride)
- C[C@H](N)[C@@]1(F)CCCO1: activation energy 3.04 ± 0.03 eV, energy change -0.95 ± 0.03 eV
- C[C@H](N)[C@]1(F)CCCO1: activation energy 3.04 ± 0.03 eV, energy change -0.93 ± 0.03 eV
- C=C/C(F)=C/CCO.N: activation energy 3.36 ± 0.03 eV, energy change +0.62 ± 0.03 eV  (loss of ammonia)
- C[C@H](N)[C@@H](F)[C@@H]1CCO1: activation energy 3.40 ± 0.03 eV, energy change +0.42 ± 0.03 eV
- C/C=C(\F)C(C)N.C=O: activation energy 4.00 ± 0.03 eV, energy change +0.79 ± 0.03 eV  (loss of formaldehyde)
- CC=N.OCC/C=C\F: activation energy 4.11 ± 0.03 eV, energy change +0.99 ± 0.03 eV

---

C=C=C(Cl)C#COC1=CC1
- C=C=C(Cl)C1=CC(=C)O[C]1: activation energy 1.48 ± 0.03 eV, energy change -2.22 ± 0.03 eV  ([1,5] shift of a group)
- C=C1C(Cl)=C=[C-][O+]=C2CC12: activation energy 1.70 ± 0.03 eV, energy change +0.56 ± 0.09 eV  (ring closure (ring of 7))
- C#CC(Cl)=C=COC1=CC1: activation energy 2.44 ± 0.03 eV, energy change -0.37 ± 0.03 eV  ([1,5] hydrogen shift)